Computed reactions, easiest found (electronic energies, gas phase; reactants and products apart; closed-shell steps only; from a machine-learned potential)

Reactions of C/C(N)=N/C1(C)CC1=O

| product | reaction energy (kcal/mol) | barrier (kcal/mol) |
|---|---|---|
| C=C(O)/C(C)=N\C(C)=N | -14.2 ± 0.6 | 11.5 ± 0.6 |
| CC(=N)/N=C(\C)C(C)=O | -24.3 ± 0.6 | 34.4 ± 0.6 |
| C=C(C)/N=C(/C)N.[C-]#[O+] | -19.7 ± 0.6 | 38.7 ± 0.6 |
| CC(=N)/N=C(\C)CC=O | -17.4 ± 0.6 | 44.7 ± 0.7 |

Reactions of CS(=O)CN=C=N

| product | reaction energy (kcal/mol) | barrier (kcal/mol) |
|---|---|---|
| C[S+](O)/C=N/[C-]=N | +28.8 ± 0.5 | 50.3 ± 0.5 |
| [CH2-][S+]1CNC(=N)O1 | +10.5 ± 0.5 | 51.1 ± 0.5 |
| C[S+](O)/C=N\[C-]=N | +30.4 ± 0.5 | 52.1 ± 0.5 |
| [CH2-][S+](O)CN=C=N | +30.3 ± 0.5 | 52.2 ± 0.5 |
| [CH2-][S+]1CN=C(N)O1 | +0.8 ± 0.5 | 58.7 ± 0.5 |
| CSC=N.N=C=O | -24.1 ± 0.5 | 90.1 ± 0.5 |

Reactions of CCC1(F)CC(=O)N1C

| product | reaction energy (kcal/mol) | barrier (kcal/mol) |
|---|---|---|
| C/C=C1\CC(=O)N1C.F | +17.9 ± 0.6 | 51.9 ± 0.6 |
| CCC1=CC(=O)N1C.F | +34.5 ± 0.6 | 53.7 ± 0.6 |
| C=C(F)CC.CN=C=O | +21.5 ± 0.6 | 57.8 ± 0.6 |
| C=NC(F)(CC)CC=O | +17.9 ± 0.6 | 80.5 ± 0.7 |
| CCC(F)(C=C=O)NC | +20.0 ± 0.6 | 83.0 ± 0.6 |
| CN1[C@]2(O)CC[C@@]1(F)C2 | +27.1 ± 0.6 | 93.8 ± 0.7 |

Reactions of Cl.N=C=NCCN

| product | reaction energy (kcal/mol) | barrier (kcal/mol) |
|---|---|---|
| NCC/N=C(/N)Cl | -18.5 ± 0.5 | 7.6 ± 0.5 |
| N=C(Cl)NCCN | -18.1 ± 0.5 | 9.3 ± 0.5 |

Reactions of Cl.N=C=NCB(O)O

| product | reaction energy (kcal/mol) | barrier (kcal/mol) |
|---|---|---|
| N/C(Cl)=N/CB(O)O | -19.3 ± 0.6 | 11.6 ± 0.6 |
| N=C(Cl)NCB(O)O | -17.6 ± 0.6 | 18.5 ± 0.6 |
| N=C=NCB(O)Cl.O | +9.6 ± 0.6 | 26.8 ± 0.6 |
| CN=C=N.OB(O)Cl | -17.1 ± 0.6 | 41.2 ± 0.6 |

Reactions of O=C1C=C(Cl)CP1

| product | reaction energy (kcal/mol) | barrier (kcal/mol) |
|---|---|---|
| C=C(Cl)/C=C1/OP1 | +37.3 ± 0.5 | 57.0 ± 0.5 |
| OC1=PCC(Cl)=C1 | +3.8 ± 0.5 | 58.7 ± 0.5 |
| OC1=C=C(Cl)CP1 | +55.6 ± 0.5 | 73.9 ± 0.5 |
| O=C1[C@H]2[C@@H](Cl)CP12 | +27.7 ± 0.5 | 74.2 ± 2.1 |
| O=C=CC(Cl)C=P | +31.1 ± 0.5 | 74.7 ± 2.1 |

Reactions of C=P.N=C=NCc1ccco1

| product | reaction energy (kcal/mol) | barrier (kcal/mol) |
|---|---|---|
| CPC1C=CO/C1=C/N=C=N | -16.7 ± 0.8 | 22.3 ± 0.8 |
| N=C(CP)/N=C/c1ccco1 | -29.3 ± 0.8 | 24.8 ± 0.8 |
| PCN=C=NCc1ccco1 | -17.7 ± 0.8 | 36.8 ± 0.8 |
| C=PC(=N)NCc1ccco1 | -26.1 ± 0.8 | 37.3 ± 0.8 |

Reactions of N=C=NCC(N)=O.[SiH4]

| product | reaction energy (kcal/mol) | barrier (kcal/mol) |
|---|---|---|
| NC(=O)C/N=C/N[SiH3] | -43.8 ± 0.6 | 35.6 ± 0.6 |
| N=C=NCC(N)O[SiH3] | -24.9 ± 0.6 | 36.9 ± 0.6 |
| NC(=O)CN=C=N[SiH3].[H][H] | -13.2 ± 0.6 | 48.6 ± 0.6 |

Reactions of C=CO.O=C1C=C(OC(F)(F)F)C(=O)N1

| product | reaction energy (kcal/mol) | barrier (kcal/mol) |
|---|---|---|
| CC=O.O=C1C=C(OC(F)(F)F)C(O)=N1 | +10.6 ± 1.1 | 21.9 ± 1.1 |
| O=CCC1(O)C=C(OC(F)(F)F)C(=O)N1 | -12.5 ± 1.1 | 26.0 ± 1.1 |
| O=C1C=C(OC(F)(F)F)C(=O)N1CCO | -19.9 ± 1.1 | 62.6 ± 1.1 |
| O=C1NC2=C[C@]1(OC(F)(F)F)[C@H](O)CO2 | +49.8 ± 1.1 | 71.0 ± 1.1 |

Reactions of N[C@]12C[C@H]1NC[C@H]2[SiH3]

| product | reaction energy (kcal/mol) | barrier (kcal/mol) |
|---|---|---|
| C[C@H]1NC[C@@H]([SiH3])C1=N | -23.4 ± 0.6 | 50.9 ± 2.1 |
| C[C@@]1(N)C=NC[C@H]1[SiH3] | -23.4 ± 0.6 | 77.3 ± 0.6 |

Reactions of N=C(CO)CO.OC1CC=C1F

| product | reaction energy (kcal/mol) | barrier (kcal/mol) |
|---|---|---|
| NC(CO)(CO)[C@]1(F)C=C[C@H]1O | -19.5 ± 0.8 | 40.3 ± 0.8 |
| O/C=C(/CO)N[C@H]1C[C@@H](O)[C@@H]1F | -20.1 ± 0.8 | 41.7 ± 0.8 |
| OCC(CO)=N[C@H]1C[C@H](O)[C@@H]1F | -23.1 ± 0.9 | 85.8 ± 0.9 |

Reactions of Cl.N=C=NCCCO

| product | reaction energy (kcal/mol) | barrier (kcal/mol) |
|---|---|---|
| N/C(Cl)=N/CCCO | -19.5 ± 0.6 | 11.8 ± 0.6 |
| N=C(Cl)NCCCO | -20.0 ± 0.6 | 16.6 ± 0.6 |